Calculated reactions, lowest barriers found (gas phase, electronic energies; products apart; ±3 kJ/mol)

# C=C(C)C(OC)N(C)CC

| product | reaction energy (kJ/mol) | barrier (kJ/mol) | kind |
|---|---|---|---|
| C=O.CCN(C)C=C(C)C | 49 | 196 | loss of formaldehyde |
| C=NCC.COC=C(C)C | 64 | 257 |  |
| C=C(C)[CH-][NH+](C)CC.C=O | 245 | 301 | loss of formaldehyde |
| C=C.C=C(C)C(NC)OC | 85 | 306 | loss of ethylene |

# CNC[C@@H]1C[C@](C)(F)C=C1C

| product | reaction energy (kJ/mol) | barrier (kJ/mol) | kind |
|---|---|---|---|
| C=NC.CC1=CCC(C)(F)C1 | 86 | 227 |  |